Calculated reaction energies (electronic energies, gas phase; relative to separate molecules; products apart, ions in contact; closed-shell steps only; machine-learned potential)

From C[C@@H]1S[C@H]1CBr
1. C/C(S)=C/CBr; ΔE = 2.8 ± 0.4 kcal/mol
2. C/C=C(\S)CBr; ΔE = 3.0 ± 0.4 kcal/mol
3. [CH2-]C1C(C)[S+]1Br; ΔE = 58.4 ± 2.0 kcal/mol
4. C=CC(S)CBr; ΔE = 8.2 ± 0.4 kcal/mol
5. CC(S)/C=C/Br; ΔE = 7.7 ± 0.4 kcal/mol

From C[C@@H]1NC=C(F)C[C@H]1F
1. CC1=CCC(F)=CN1.F; ΔE = 7.4 ± 0.6 kcal/mol
2. C/C=C/F.C=C(F)C=N; ΔE = 37.8 ± 0.6 kcal/mol

From CC[C@@H]1P[C@H]1[SiH3]
1. CC/C=C/P[SiH3]; ΔE = 0.9 ± 0.4 kcal/mol
2. CC/C(P)=C/[SiH3]; ΔE = 7.0 ± 0.4 kcal/mol
3. CCC(P)C=[SiH2]; ΔE = 27.2 ± 0.4 kcal/mol
4. C/C=C\C([SiH3])P; ΔE = 6.6 ± 0.4 kcal/mol

From CS[C@@H]1C[C@@H]1F.N#C/N=N/CO
1. C=[S+][C@@H]1C[C@@H]1F.N#C[N-]NCO; ΔE = 30.9 ± 2.2 kcal/mol

From C=NC#CNN.CN1CCC1=O
1. C=N/C=C(\NN)OC1=CCN1C; ΔE = -6.9 ± 0.8 kcal/mol
2. CN=C=C(NN)C1CN(C)C1=O; ΔE = -35.1 ± 0.8 kcal/mol

From C[C@@H]1C=CSC[C@]1(S)Cl
1. CC1C=CSCC1=S.Cl; ΔE = 12.7 ± 0.6 kcal/mol
2. C/C=C/C=S.C=C(S)Cl; ΔE = 40.2 ± 0.6 kcal/mol
3. C[C@@H]1[C@@H]2CSC[C@@]1(Cl)S2; ΔE = 0.0 ± 0.7 kcal/mol
4. C/C=C\CSCC(=S)Cl; ΔE = 18.2 ± 0.6 kcal/mol

From CC1(C)CC(O)(F)O1
1. CC1(C)CC(=O)O1.F; ΔE = -1.3 ± 0.6 kcal/mol
2. CC(C)(O)CC(=O)F; ΔE = -15.5 ± 0.6 kcal/mol
3. C=C(C)C.O=C(O)F; ΔE = 1.0 ± 0.6 kcal/mol
4. CC1(C)C=C(O)O1.F; ΔE = 31.3 ± 0.6 kcal/mol
5. C=C(O)F.CC(C)=O; ΔE = 20.5 ± 0.6 kcal/mol
6. CC(C)(C)OC(=O)F; ΔE = -17.9 ± 0.6 kcal/mol

From CC(C#N)(C=S)SN
1. CC(=C=N)C=S.N=S; ΔE = 55.1 ± 2.1 kcal/mol
2. CC(=C=NC=S)SN; ΔE = 25.2 ± 0.6 kcal/mol
3. CC1(C=S)SNC1=N; ΔE = 13.3 ± 0.6 kcal/mol

From NCNP(O)C(O)CC=S
1. NCNP1O[C@@H](S)C[C@@H]1O; ΔE = -6.1 ± 0.7 kcal/mol
2. C=NP(O)C(O)CC=S.N; ΔE = 19.2 ± 0.7 kcal/mol
3. C=N.NP(O)C(O)CC=S; ΔE = 19.4 ± 0.7 kcal/mol
4. NCNP=O.OCCC=S; ΔE = 5.0 ± 0.7 kcal/mol
5. NCNP1OSCCC1O; ΔE = 1.1 ± 0.7 kcal/mol

From C/C(F)=C/CF.C[C@@H]1C[C@]1(C)P
1. C[C@@H]1[C@@H]([C@@H](CF)[C@@H](C)F)[C@]1(C)P; ΔE = -23.5 ± 0.8 kcal/mol

From OC1CCC=C=C1F
1. C#C/C(F)=C/O.C=C; ΔE = 17.7 ± 0.6 kcal/mol
2. C=CC#CF.C=CO; ΔE = 31.4 ± 0.6 kcal/mol
3. C=C=C(F)C(O)C=C; ΔE = -2.3 ± 0.6 kcal/mol
4. F.OC1C#CC=CC1; ΔE = 23.2 ± 0.6 kcal/mol
5. CCC=C=C(F)C=O; ΔE = -17.2 ± 0.6 kcal/mol

From O=C(Br)/N=C1/C=CSCN1
1. O/C(Br)=N\C1=NCSC=C1; ΔE = 11.0 ± 0.7 kcal/mol